Computed reactions and their energies (electronic energies, gas phase; relative to separate molecules; products apart, ions in contact; closed-shell steps only; machine-learned potential)

Start: CCN(C)N(C)C(C)O

| product | reaction energy (kJ/mol) |
|---|---|
| CC=O.CCN(C)NC | 57 ± 3 |
| C/C=N/C.CNC(C)O | -33 ± 3 |

Start: C=C(C)OCC(N)NC

| product | reaction energy (kJ/mol) |
|---|---|
| C=C(C)OCC=N.CN | 78 ± 3 |
| C#CC.CNC(N)CO | 134 ± 3 |

Start: COc1ccc(CO[O-])cc1

| product | reaction energy (kJ/mol) |
|---|---|
| COC1=CC2OOCC2=C[CH-]1 | 74 ± 2 |
| COc1ccc(C([O-])O)cc1 | -299 ± 2 |
| COc1ccc(C=O)cc1.[OH-] | -265 ± 2 |
| C1OO1.COc1cc[c-]cc1 | 216 ± 2 |
| COC12C=CC(=C[CH-]1)COO2 | 230 ± 2 |

Start: CN=C=C=NPN

| product | reaction energy (kJ/mol) |
|---|---|
| C/N=C/C#N.N=P | 3 ± 2 |
| CN=C=C/N=P/N | -95 ± 2 |
| C/N=C(/C#N)PN | -130 ± 2 |

Start: C=C=CC(=O)Cl.Cc1ccoc1C

| product | reaction energy (kJ/mol) |
|---|---|
| CC1=C[C@H]2C/C(=C/C(=O)Cl)[C@]1(C)O2 | -111 ± 4 |
| C=C(/C=C(\O)Cl)Cc1occc1C | -77 ± 4 |

Start: CC(=C=O)C(N)(Cl)CN

| product | reaction energy (kJ/mol) |
|---|---|
| C/C(C(=O)Cl)=C(/N)CN | -77 ± 3 |
| CC(=C=O)/C(N)=C/N.Cl | 73 ± 3 |
| CC(=C=O)C(=N)CN.Cl | 54 ± 3 |
| C/C(C(N)=O)=C(\Cl)CN | -66 ± 3 |
| C/C(C(=O)CN)=C(/N)Cl | -40 ± 3 |

Start: C/C=C(/C)OC(C)(C)CBr

| product | reaction energy (kJ/mol) |
|---|---|
| CC(C)=CBr.CCC(C)=O | 9 ± 3 |
| C/C=C(/C)O.C=C(C)CBr | 55 ± 3 |
| C/C=C(/C)O.CC(C)=CBr | 53 ± 3 |
| C=C=CC.CC(C)(O)CBr | 113 ± 3 |

Start: CC(Cl)/C=C\O.CC(O)C(=N)F

| product | reaction energy (kJ/mol) |
|---|---|
| C[C@H](Cl)/C=C\O[C@@](N)(F)[C@H](C)O | -55 ± 4 |
| C/C(Cl)=C/[C@H](O)N[C@H](F)[C@@H](C)O | -52 ± 4 |
| C[C@H](O[C@H](CO)[C@H](C)Cl)C(=N)F | -34 ± 4 |